Isomers by computed energy, kJ/mol (gas phase, electronic energies; best shapes found; machine-learned potential, ±3 kJ/mol)

isomer,energy
CC1(C(N)=O)NCCNS1,0
CC(S)(NCC=N)C(N)=O,11
C=C(SNCCN)C(N)=O,60
CC1(C(=N)O)NCCNS1,64
C/C(=N\CC[NH2+][S-])C(N)=O,76

isomer,energy
CC1(F)CPCC(=C=O)S1,0
CSC1(F)CPCC1=C=O,19
CS[C@@]1(F)CP2C[C@@]21C=O,41
CS[C@@]1(F)CP2C[C@]21C=O,41
C=PC/C([C-]=O)=C(\F)[SH+]C,371